Computed reactions, easiest found (gas phase, electronic energies; reactants and products apart; closed-shell steps only; machine-learned potential, ±0.8 kcal/mol)

**CC(Cl)=C=S.NOCCCO**
* CC(Cl)C(=S)OCCCON, energy change -37 kcal/mol, activation energy 43 kcal/mol  (addition)
* C/C(Cl)=C\SOCCCON, energy change -15 kcal/mol, activation energy 47 kcal/mol  (addition)


**C=C1C=C(OC)CCC1(C)Br**
* Br.C=C1C=C(OC)CCC1=C, energy change 22 kcal/mol, activation energy 46 kcal/mol  (loss of hydrogen bromide)
* C=C1[C-]=C([OH+]C)CCC1(C)Br, energy change 84 kcal/mol, activation energy 85 kcal/mol  ([1,3] hydrogen shift)
* C=C1C=C=CCC1(C)Br.CO, energy change 67 kcal/mol, activation energy 89 kcal/mol  (loss of methanol)
* CC1=C[C@@]2(CC[C@@]1(C)Br)CO2, energy change 6 kcal/mol, activation energy 98 kcal/mol
* C=C1C=CCCC1(C)Br.C=O, energy change 17 kcal/mol, activation energy 104 kcal/mol  (loss of formaldehyde)


**CSC(F)=C1[C@@H](C)N[C@@H]1C**
* C/C=N\C(C)C#CSC.F, energy change 19 kcal/mol, activation energy 63 kcal/mol  (loss of hydrogen fluoride)
* C.CC1=C(C(F)=S)C(C)N1, energy change 0 kcal/mol, activation energy 64 kcal/mol  (loss of methane)
* C=C/C(=C(/F)SC)C(C)N, energy change -7 kcal/mol, activation energy 69 kcal/mol
* CS[C@@H](F)C12[C@@H](C)N1[C@@H]2C, energy change 15 kcal/mol, activation energy 82 kcal/mol